Calculated relative energies of isomers, kJ/mol (gas phase, electronic energies; best shapes found; ±3 kJ/mol)

C=C(N)C(=O)/C(F)=C\C  0
C=C/C(F)=C(\O)C(=C)N  40
C=CC1(F)CC(N)=C1O  62
C=C=C(F)/C(O)=C(\C)N  106

CCC1=N[C@H](C)C[C@@H](C)NS1  0
CC/C=C(C)/N=C(/CC)SN  44
C/C=C/C(C)/N=C(/CC)SN  58
C/C=C(/NC(C)/C=C/C)SN  83

O=C(NO)NC(F)(F)F  0
O/N=C(/O)NC(F)(F)F  31
ON/C(O)=N\C(F)(F)F  45
[O-]/C(=N\C(F)(F)F)[NH2+]O  73

CC(=O)NC(=O)NCc1ccccc1  0
CC(=O)N/C(O)=N\Cc1ccccc1  54
C/C([O-])=N/C(=O)[NH2+]Cc1ccccc1  75

CC1=C(C)C(C#N)=NC1  0
CC1=CC(C)N=C1C#N  6
CC1=C(C#N)N=CC1C  11
CC1(C)C=CN=C1C#N  25
C=C1C(C#N)=NCC1C  32
C[C@]12C[C@H]1CN=C2C#N  62
C[C@H]1C(C#N)=N[C@@H]2C[C@@H]21  67

O=C(NCF)NC1CC1  0
C=CCOC(=N)NCF  62
O/C(=N/CF)NC1CC1  67
O/C(=N/C1CC1)NCF  68
[O-]/C(=N\CF)[NH2+]C1CC1  143